Isomers, calculated energies in kcal/mol (gas phase, electronic energies; best shapes found; from a machine-learned potential)

C/C(O)=C(\C)C(=S)Cl < CC(=O)C(C)C(=S)Cl < CC(=O)/C(C)=C(\S)Cl < CC1=C(Cl)SC1(C)O < C=C1O[C@@](S)(Cl)[C@H]1C < CC1=C(C)C(S)(Cl)O1
0.0, 2.0 ± 0.6, 3.9 ± 0.6, 13.1 ± 0.6, 25.0 ± 0.6, 27.8 ± 0.6

---

Oc1c(Cl)c[nH]c1Br < O=C1C(Cl)=CNC1Br < [O-]C1=C(Br)[NH+]=CC1Cl < N=C/C(Cl)=C1/OC1Br < O[C@@]12C(Cl)=CN1[C@H]2Br
0.0, 0.2 ± 0.6, 29.4 ± 0.6, 48.1 ± 0.6, 61.9 ± 0.6

---

N=CCOC(=S)C=O < C=CNSC(=O)C=O < O=C=C1OCCNS1 < C=CNSC(O)=C=O < C=NSC(=C=O)OC < O=CCN[S+]=C=C[O-] < O=CCNSC#CO < O=C=C1O[CH-]C[NH2+]S1
0.0, 0.1 ± 0.6, 15.4 ± 0.6, 18.9 ± 0.6, 29.1 ± 0.6, 39.3 ± 0.6, 39.4 ± 0.6, 89.8 ± 0.6

---

C[C@@H]1S[C@H]2CO[C@]1(C)N2 < C[C@H](S)[C@@]1(C)N=CCO1 < CO[C@]1(C)N=CS[C@H]1C < C=C1N[C@H](CO)S[C@H]1C < CC1(C)N[C@@H]2CO[C@H]1S2 < C=C1OC[C@@H](N)S[C@H]1C
0.0, 6.0 ± 0.7, 6.9 ± 0.6, 9.0 ± 0.6, 9.4 ± 0.6, 13.4 ± 0.6

---

BOC(N)CCN < [BH3-]OC(=[NH2+])CCN < [BH3-]O/C(N)=C\C[NH3+] < [BH3-][OH+]/C(N)=C/CN
0.0, 10.7 ± 0.5, 40.2 ± 0.5, 47.5 ± 0.5

---

C[C@@H]1CC[C@@H](F)[C@@H]1[SiH3] < C=C(C)[C@@H]([SiH3])[C@@H](C)F < CC1(C)C[C@@H](F)[C@@H]1[SiH3] < C[C@@H](F)[C@@H]1[SiH2]C1(C)C
0.0, 12.8 ± 0.6, 16.3 ± 0.6, 22.8 ± 0.6

---

CC1(C)CC2(CCS1)CP2 < CC1(C)CC(CP)=CCS1 < CC1(C)C/C(=C\P)CCS1 < CC(C)CC1(CC=S)CP1 < C=C(C)CC1(CCS)CP1
0.0, 3.2 ± 0.7, 3.3 ± 0.7, 21.2 ± 0.7, 21.4 ± 0.7

---

O=C1C=C(Cl)OCC1 < C=CC(=O)CC(=O)Cl < O=C(Cl)C1CCC1=O < OC1=CCOC(Cl)=C1 < O=C1C[C@@H]2O[C@H](Cl)[C@H]12 < OC1=C=C(Cl)OCC1
0.0, 0.5 ± 0.6, 1.7 ± 0.6, 14.6 ± 0.6, 31.4 ± 0.6, 47.9 ± 0.6

---

COC1=COC(=O)OC1 < CO/C(C=O)=C/OC=O < COC1=COC(O)=[O+][CH-]1
0.0, 10.3 ± 0.4, 69.0 ± 0.4

---

CC1=C(C=O)CC(C)B(Cl)O1 < C[C@@]12C[C@@](Cl)(BO1)C[C@H]2C=O < CC1=C(C=O)CC(C)(Cl)BO1 < C[C@@]1(Cl)BO[C@@H]2COC=C2C1 < C=C1OBC(C)(Cl)C/C1=C/O < C[C@@H]1OB[C@]2(Cl)C[C@@]1(C=O)C2
0.0, 32.4 ± 0.8, 32.5 ± 0.8, 41.6 ± 0.8, 44.2 ± 0.8, 45.7 ± 0.8